Computed reactions and their energies (electronic energies, gas phase; products apart; closed-shell steps only; machine-learned potential, ±0.6 kcal/mol)

O=C=C=C=C1CCNO1
- O=CC#CC1=CCNO1: energy change -7.7 kcal/mol  ([1,5] hydrogen shift)
- O=C1C=C1C1=CCNO1: energy change -3.5 kcal/mol


N#CC(N)(N)CS
- NC1(N)[C]NSC1: energy change +39.1 kcal/mol
- N.N#CC(=N)CS: energy change +15.7 kcal/mol  (loss of ammonia)
- C=S.N=C=C(N)N: energy change +58.7 kcal/mol
- N#CCC(N)(N)S: energy change -2.6 kcal/mol
- C=S.N#CC(N)N: energy change +31.3 kcal/mol


NCC(N)OC#CC(=O)S
- N/C=C/N.O=C=CC(=O)S: energy change -13.7 kcal/mol
- NCC(N)OC#CC(O)=S: energy change +1.5 kcal/mol  ([1,3] hydrogen shift)


Cl[C@H]1[C@H]2NO[C@@]12Cl
- ClC1=CC(Cl)NO1: energy change -37.9 kcal/mol


C=C=NC1(C)CCO1
- C=C1CCO1.CC#N: energy change -3.9 kcal/mol
- CC#N.CC1=CCO1: energy change -0.3 kcal/mol
- C=C/N=C(/C)CC=O: energy change -20.7 kcal/mol
- C#C/N=C(\C)CCO: energy change +0.8 kcal/mol
- C#C/N=C(/C)CCO: energy change +3.2 kcal/mol
- C=C.C=C=NC(C)=O: energy change +2.5 kcal/mol  (retro-[2+2] cycloaddition)
- CC(=O)CCCC#N: energy change -50.7 kcal/mol


C/C=N\C(C)(OC)ON
- CC/N=C(/C)OC.N=O: energy change +25.6 kcal/mol
- C=C/N=C(/C)OC.NO: energy change +15.4 kcal/mol
- C.C=C/N=C(\OC)ON: energy change +10.8 kcal/mol  (loss of methane)
- C.COC1(C)N=CNO1: energy change -3.1 kcal/mol  (loss of methane)
- C[C@H]1CO[C@](C)(ON)N1: energy change -18.8 kcal/mol